Lowest calculated barriers found (electronic energies, gas phase; reactants and products apart; from a machine-learned potential, ±0.6 kcal/mol)

product, barrier, reaction energy (kcal/mol)

**C[C@H]1C[C@]2(O)C[C@H]1PO2**
C[C@H]1CC(=O)C[C@H]1PO	44.5	-3.5
C[C@H]1C=C(O)C[C@H]1PO	50.6	8.6
C[C@H]1CC(O)=C[C@H]1PO	56.8	5.3
CC(C)C1CC(=O)OP1	76.3	-12.7
C[C@H]1CC(=O)OP[C@@H]1C	78.5	-10.7

**C=NOC#CC.CC(=O)SCCl**
C=C=C(ON=C)C(C)(O)SCCl	34.7	-14.7  (addition)
C=NO/C(=C\C)OC(=C)SCCl	39.4	-21.8  (addition)

**COC(F)(Cl)OC=O**
COC(=O)F.O=CCl	28.3	-5.0
COC=O.O=C(F)Cl	41.9	-2.7

**C=C1CCO1.O/C=N\[SiH3]**
CC1(N([SiH3])C=O)CCO1	23.3	-35.1  (addition)
CC1(O/C=N\[SiH3])CCO1	29.2	-20.9  (addition)
OC(CC1=CCO1)N[SiH3]	37.1	-11.2  (addition)